Computed reactions, easiest found (electronic energies, gas phase; products apart; from a machine-learned potential, ±0.5 kcal/mol)

reactant: CC(C)(CO)CBr
product: Br.C=C(C)C.C=O
barrier: 51 kcal/mol
reaction energy: 40 kcal/mol

reactant: CC(C)(CO)CBr
product: C=C(C)C.OCBr
barrier: 67 kcal/mol
reaction energy: 24 kcal/mol

reactant: CC(C)(CO)CBr
product: C=O.CC(C)CBr
barrier: 94 kcal/mol
reaction energy: 21 kcal/mol

reactant: CC(C)(CO)CBr
product: CC1(C)CC1Br.O
barrier: 101 kcal/mol
reaction energy: 20 kcal/mol

reactant: CC(C)(CO)CBr
product: CC(C)(O)CCBr
barrier: 103 kcal/mol
reaction energy: -3 kcal/mol